Isomers, calculated energies in kcal/mol (gas phase, no zero-point energy; best shapes found; ±0.7 kcal/mol)

| isomer | energy |
|---|---|
| CC(=O)[C@H]1C=CCC[C@H]1CCl | 0.0 |
| OC/C=C1\C=CCCC1CCl | 13.9 |
| ClC[C@@H]1CCC=C[C@@H]1[C@H]1CO1 | 27.0 |

---

| isomer | energy |
|---|---|
| C[C@]12CCO[C@@H]1NCCO2 | 0.0 |
| C[C@H]1C[C@@]2(CCO[C@@H]2N)O1 | 1.5 |
| C=CO[C@@]1(C)CCO[C@@H]1N | 3.2 |
| C=COC(C)CCOC=N | 10.2 |
| C=COC(C)(C=N)CCO | 13.8 |